Hydrogen shift, calculated (gas phase, no zero-point energy; closed-shell steps only)

barrier in kcal/mol
CN1CC=CC=C1F | C[N+]1=C(F)CC=C[CH-]1 | 50.2 ± 0.6
CCC1(C)C=C2NC=C1O2 | CCC1(C)C=C2[N-]C=C1[OH+]2 | 54.6 ± 0.7
C=C1C=C(OC)OBC1C | C=C1CC(OC)=[O+][BH-]=C1C | 55.2 ± 0.7
CN1C=CCC=C1O | C[NH+]1C=C[CH-]C=C1O | 59.8 ± 0.6
C=C=C1C=NNC1 | C=C=C1C=[NH+][N-]C1 | 62.1 ± 0.6
O=C=NC1COCC1=O | O=C=NC1=C([O-])C[OH+]C1 | 67.8 ± 0.6
C=C1CNNC=C1CC=O | C=C1[CH-]N[NH2+]C=C1CC=O | 72.6 ± 0.7
CC1(Cl)CSCNN1 | CC1(Cl)CS[CH-]N[NH2+]1 | 73.1 ± 0.6
CN1CC(CS)C1 | C[NH+]1C[C-](CS)C1 | 76.2 ± 0.5
N/C=C/OCc1ccc(N)cc1 | N=C1C=CC(CO/C=C/N)=CC1 | 83.0 ± 0.8
Nc1ccc(CO[P+](O)(O)O[B-](F)(F)F)cc1 | N=C1C=CC(CO[P+](O)(O)O[B-](F)(F)F)=CC1 | 87.8 ± 1.2
CCC[C@]1(F)OC[C@H]1N | CCCC1(F)[OH+]C[C-]1N | 94.8 ± 0.6